Computed activation energies (gas phase, electronic energies; closed-shell steps only; ±3 kJ/mol)

{
  "reactant": "NC(=O)Nc1ccc(F)cc1",
  "reactions_kj_mol": [
    {
      "product": "N/C(O)=N\\c1ccc(F)cc1",
      "barrier": 179,
      "type": "[1,3] hydrogen shift"
    },
    {
      "product": "N.O=C=Nc1ccc(F)cc1",
      "barrier": 195,
      "type": "loss of ammonia"
    },
    {
      "product": "N=C(O)Nc1ccc(F)cc1",
      "barrier": 197,
      "type": "[1,3] hydrogen shift"
    },
    {
      "product": "N=C=O.Nc1ccc(F)cc1",
      "barrier": 215,
      "type": "loss of isocyanic acid"
    },
    {
      "product": "N=C1C=CC(F)=CC1.N=C=O",
      "barrier": 322,
      "type": "loss of isocyanic acid"
    },
    {
      "product": "NC(=O)/N=C1/C=CC(F)=CC1",
      "barrier": 338
    }
  ]
}

{
  "reactant": "CONC(=O)NC(C)(C)C",
  "reactions_kj_mol": [
    {
      "product": "CO/N=C(\\[O-])[NH2+]C(C)(C)C",
      "barrier": 183,
      "type": "[1,3] hydrogen shift"
    },
    {
      "product": "CON/C(O)=N\\C(C)(C)C",
      "barrier": 202,
      "type": "[1,3] hydrogen shift"
    },
    {
      "product": "C=O.CC(C)(C)NC(=N)O",
      "barrier": 216,
      "type": "loss of formaldehyde"
    },
    {
      "product": "CONC(=N)OC(C)(C)C",
      "barrier": 304,
      "type": "[1,3] shift of a group"
    }
  ]
}